[R]C=C=O with phosphaethene ([2+2] cycloaddition): computed barriers for 7 substituents R (gas phase, electronic energies; relative to separate molecules; lowest routes found; from a machine-learned potential)

R = dihydroxyboryl: C=P.O=C=CB(O)O → O=C1CPC1B(O)O

R,barrier / kcal/mol,reaction energy / kcal/mol
fluoro,7.6 ± 0.4,-49.4 ± 0.4
methyl,13.8 ± 0.4,-39.6 ± 0.4
methoxymethyl,15.5 ± 0.6,-38.0 ± 0.6
H,16.6 ± 0.4,-36.1 ± 0.3
4-cyanophenyl,20.5 ± 0.9,-36.2 ± 0.9
trimethylsilyl,21.5 ± 0.6,-32.0 ± 0.6
dihydroxyboryl,24.7 ± 0.6,-32.4 ± 0.6